Calculated reactions, lowest barriers found (gas phase, electronic energies; products apart; from a machine-learned potential, ±1.5 kJ/mol)

CC(=O)C(C)=C=C(C)O

| product | barrier (kJ/mol) | reaction energy (kJ/mol) |
|---|---|---|
| CC(=O)C1=C(C)C1(C)O | 150 | 75 |
| C.CC(=O)C#CC(C)=O | 337 | 75 |
| C=C=C=C(C)C(C)=O.O | 357 | 97 |
| C.CC(=O)C(C)=C=C=O | 395 | 70 |